Calculated reaction energies (gas phase, electronic energies; products apart, ions in contact; closed-shell steps only)

CC(C)[C@@H]1CC(F)=C[C@H](S)N1

| product | reaction energy (eV) |
|---|---|
| CC(C)[C@@H]1CC(F)=C[C@H]([S-])[NH2+]1 | 0.79 ± 0.03 |
| CC(C)C1CC(F)=CC=N1.S | 0.53 ± 0.03 |
| CC(C)[C@@H]1C[C@@H](F)[C@@H]2S[C@@H]2N1 | -0.09 ± 0.03 |
| CC(C)C1=NC=CC(F)C1.S | 0.45 ± 0.03 |

C/C(Cc1ccccc1)=C(\[O-])CC#N

| product | reaction energy (eV) |
|---|---|
| C/C([C-]=O)=C\c1ccccc1.CC#N | 1.39 ± 0.04 |
| CC(=C=O)CCC#N.[c-]1ccccc1 | 2.68 ± 0.04 |

CB/C(C)=C1\CC1(N)CC

| product | reaction energy (eV) |
|---|---|
| C=C(C(=[NH2+])CC)/C(C)=[BH-]/C | 0.20 ± 0.03 |
| CB/C(C)=C1C=C\1CC.N | 1.02 ± 0.03 |

FOCOOCl

| product | reaction energy (eV) |
|---|---|
| Cl.O=C[O+]=O.[F-] | -0.72 ± 0.09 |
| F.O=COOCl | -3.58 ± 0.02 |
| OC(F)OOCl | -3.77 ± 0.02 |

CC(=C=CO)SN(C)CBr

| product | reaction energy (eV) |
|---|---|
| C=NCBr.CC(=S)/C=C/O | -0.41 ± 0.03 |
| C/N=C\Br.CC(=S)/C=C\O | -0.85 ± 0.03 |
| C/N=C\Br.CC(=S)/C=C/O | -0.55 ± 0.03 |
| C/C(=C/C=O)SN(C)CBr | -1.00 ± 0.03 |

CC1COC(Br)=C=C1F

| product | reaction energy (eV) |
|---|---|
| CC1CC(C(=O)Br)=C1F | -1.76 ± 0.03 |
| C[C@@H]1C[C@@]1(F)C(Br)=C=O | -0.94 ± 0.03 |
| CC/C=C(/F)C(Br)=C=O | -1.24 ± 0.03 |
| C[C@@H](C=O)[C@@H](F)C#CBr | -0.46 ± 0.03 |
| C[C@@H](C=O)[C@H](F)C#CBr | -0.45 ± 0.03 |
| C/C(CO)=C(\F)C#CBr | -0.20 ± 0.03 |
| CC1=C=C=C(Br)OC1.F | 1.84 ± 0.03 |

CCO[C@@]1(C=C=O)N[C@H]1C

| product | reaction energy (eV) |
|---|---|
| CCOC1=CC(=O)C(C)N1 | -1.93 ± 0.03 |
| CCO/C(=C/C=O)C(C)=N | -0.91 ± 0.03 |
| CC1N/C1=C\C=O.CC=O | 0.59 ± 0.03 |
| CC1N=C1C=C=O.CCO | 0.87 ± 0.03 |
| C=CC(N)(C=C=O)OCC | -0.38 ± 0.03 |

COCOC=[N+](C)C

| product | reaction energy (eV) |
|---|---|
| C=O.C=O.C=[N+](C)C | 1.07 ± 0.02 |
| C/N=C/[O+](C)COC | 1.99 ± 0.02 |

C=CC(N)C(=C)CCC

| product | reaction energy (eV) |
|---|---|
| CC/C=C1/CCCC1N | -0.75 ± 0.03 |
| C=C(CCC)[C@@H]1N[C@H]1C | 0.31 ± 0.03 |
| C=C1C[C@@H](C)CC[C@@H]1N | -1.07 ± 0.03 |
| CCCC1=CCCC1N | -0.86 ± 0.03 |

C/C=C(/O)C(=O)C(C)(C)N

| product | reaction energy (eV) |
|---|---|
| C=C/C(O)=C(\O)C(C)(C)N | 0.49 ± 0.03 |
| C/C=C(/O)[C@@]1(O)C[C@]1(C)N | 0.94 ± 0.03 |
| C=CC(O)(C=O)C(C)(C)N | 0.37 ± 0.03 |
| CC#CC(=O)C(C)(C)N.O | 1.20 ± 0.03 |

CC1=C(N(C)CN)C1C

| product | reaction energy (eV) |
|---|---|
| C/N=C1/[C@@H](C)[C@H]1C.C=N | 0.43 ± 0.03 |
| C=N.CNC1=C(C)C1C | 0.95 ± 0.03 |
| C.C=C1C=C1N(C)CN | 0.97 ± 0.03 |

C=C1C(=C=C=N)C1C

| product | reaction energy (eV) |
|---|---|
| C=CC(=C)C#CC=N | -1.47 ± 0.03 |
| C/C=C(\C)C#CC#N | -2.35 ± 0.02 |
| CC1C2=C1CNC#C2 | 2.05 ± 0.03 |
| C=CC(C)C#CC#N | -2.09 ± 0.02 |
| C=C=C1C#CNC1C | 1.92 ± 0.03 |